Easiest reactions found, calculated (gas phase, electronic energies; reactants and products apart; ±0.7 kcal/mol)

Reactions of CN(C)/C=C/O.CO
1. COC(CO)N(C)C; barrier 38 kcal/mol, ΔE -19 kcal/mol
2. C[NH+](C)[CH-]C(O)CO; barrier 69 kcal/mol, ΔE 28 kcal/mol
3. CO/C=C/N(C)C.O; barrier 71 kcal/mol, ΔE -5 kcal/mol
4. CN/C=C/O.COC; barrier 79 kcal/mol, ΔE 5 kcal/mol

---

Reactions of C=CC/C=C/N(C)C.CO
1. C=CCCC(OC)N(C)C; barrier 37 kcal/mol, ΔE -16 kcal/mol
2. COC(C)C/C=C/N(C)C; barrier 51 kcal/mol, ΔE -19 kcal/mol
3. C=CCC(CN(C)C)OC; barrier 61 kcal/mol, ΔE -12 kcal/mol
4. C=CCC(CO)CN(C)C; barrier 97 kcal/mol, ΔE -25 kcal/mol

---

Reactions of CN(C)/C=C/S(C)(=O)=O.CO
1. COC(C=S(C)(=O)O)N(C)C; barrier 33 kcal/mol, ΔE 29 kcal/mol
2. COC(CS(C)(=O)=O)N(C)C; barrier 39 kcal/mol, ΔE -13 kcal/mol
3. COS(C)(=O)(O)/C=C/N(C)C; barrier 46 kcal/mol, ΔE 44 kcal/mol
4. COS(C)(=O)=CC(O)N(C)C; barrier 99 kcal/mol, ΔE 32 kcal/mol